Calculated barriers (electronic energies, gas phase; relative to separate molecules)

Reactions of CCC(=O)O.CCO

| product | barrier (eV) | kind |
|---|---|---|
| CCOC(O)(O)CC | 1.70 ± 0.02 | addition |
| CCC(=O)CCO.O | 3.55 ± 0.01 |  |
| CCC(O)(O)CCO | 3.61 ± 0.02 | addition |


Reactions of Br.O=C(O)COC(F)(F)F

| product | barrier (eV) | kind |
|---|---|---|
| O.O=C(Br)COC(F)(F)F | 1.30 ± 0.03 |  |
| FC(F)(F)Br.O=C(O)CO | 3.36 ± 0.03 |  |


Reactions of C=CC(Br)C(=O)CF

| product | barrier (eV) | kind |
|---|---|---|
| C=C/C=C(/CF)OBr | 2.09 ± 0.09 | [1,3] shift of a group |
| FCC1(Br)C=CCO1 | 2.19 ± 0.03 |  |
| FCC1OCC=C1Br | 2.98 ± 0.02 |  |
| C[C@@H]1[C@@H](Br)C(=O)[C@H]1F | 3.08 ± 0.09 |  |
| C=CC(Br)/C(O)=C\F | 3.08 ± 0.02 | [1,3] hydrogen shift |